Isomers, calculated energies in kJ/mol (gas phase, no zero-point energy; best shapes found; ±2 kJ/mol)

C/N=C(\CO)C(C)(C)O < CNC1(CO)OC1(C)C < CNC1(C(C)(C)O)CO1
0, 46, 52

---

BC1=C(CO)NCO1 < [BH2-]1[OH+]CC2=C1OCN2 < [BH2-]=C1OC=[NH+]C1CO < B[C@H]1OCN[C@@]12CO2 < [BH2-]=C1[OH+]CN=C1CO
0, 26, 73, 104, 142

---

C[C@H]1C=CC(=N)[C@@H]1N < CC1C=CC(N)=C1N < CC1=CC=C(N)C1N < C/C=C/C=C(/N)C=N < C[C@H]1C=C[C@]2(N)N[C@H]12 < CC(C=N)/C=C\[C]N
0, 9, 10, 45, 79, 213

---

CC[C@]1(C)N[C@@H](C)N[C@H]1C < C/C=C(\C)[C@H](C)N[C@H](C)N < C=C(CC)NC(C)NCC < C=C[C@](C)(CC)N[C@@H](C)N
0, 59, 70, 73

---

O=C=NC(F)CO < O=C1N[C@H](F)[C@H]1O < O/C=C(O)/N=C/F < O/C=C(O)\N=C/F < OC1=N[C@H](F)[C@H]1O < O[C@@H]1C=N[C@@]1(O)F < O[C@]12N[C@H](F)[C@H]1O2
0, 35, 90, 99, 104, 113, 200

---

CCC(=C=C=NSC)CCO < CCC1(C#CNSC)CCO1 < CCC1(C2=S3(C)=NC23)CCO1
0, 58, 116

---

CNC(C)(Cl)C(C)=O < C/N=C(\C)C(C)(O)Cl < C/N=C(\C)C(O)CCl
0, 17, 47

---

C=C1[C@@H](Cl)OC[C@@]1(F)NC < CNC(F)(C=O)C1(Cl)CC1 < CN[C@]1(F)CO[C@H]2C[C@]21Cl < C/N=C(\F)CO[C@H]1C[C@@H]1Cl
0, 45, 46, 92

---

C/N=C1/OC(C=O)NC1=N < CN=C=C(N)NC(=O)C=O < C/N=C(/OC=C=O)C(=N)N
0, 45, 82

---

C/N=C/N(C)NC < CNN(C)CC=N < C=NCN(C)NC < CNN(C)C1CN1
0, 30, 52, 92